Easiest reactions found, calculated (gas phase, no zero-point energy; reactants and products apart; closed-shell steps only; from a machine-learned potential)

{"reactant": "C=CC(N)(O)CCl", "reactions_kcal_mol": [{"product": "C=CC(=O)CCl.N", "reaction_energy": 11, "barrier": 40, "error": 1, "type": "loss of ammonia"}, {"product": "C=CC(N)(Cl)CO", "reaction_energy": 4, "barrier": 52, "error": 1}, {"product": "C=CC(=N)CCl.O", "reaction_energy": 13, "barrier": 54, "error": 1, "type": "loss of water"}, {"product": "C=CCC(N)=O.Cl", "reaction_energy": -7, "barrier": 58, "error": 1, "type": "loss of hydrogen chloride"}, {"product": "C=CC([NH3+])(O)[CH-]Cl", "reaction_energy": 61, "barrier": 68, "error": 1, "type": "[1,3] hydrogen shift"}, {"product": "C=C.NC(=O)CCl", "reaction_energy": 2, "barrier": 77, "error": 1, "type": "loss of ethylene"}, {"product": "C[C@@H]1N[C@@]1(O)CCl", "reaction_energy": 11, "barrier": 78, "error": 1}, {"product": "C=C.N=C(O)CCl", "reaction_energy": 14, "barrier": 101, "error": 1, "type": "loss of ethylene"}]}


{"reactant": "COC1COC=N1", "reactions_kcal_mol": [{"product": "C1=NCOC1.C=O", "reaction_energy": 23, "barrier": 56, "error": 1, "type": "loss of formaldehyde"}, {"product": "CO/C(C)=N/C=O", "reaction_energy": -11, "barrier": 66, "error": 1}, {"product": "COC/C=N\\C=O", "reaction_energy": 10, "barrier": 67, "error": 1}, {"product": "COC1N=CCO1", "reaction_energy": 4, "barrier": 69, "error": 1, "type": "[1,3] shift of a group"}, {"product": "[C-]#[N+]C(CO)OC", "reaction_energy": 21, "barrier": 73, "error": 1}, {"product": "C1O[C@@H]2CO[C@H]1N2", "reaction_energy": 4, "barrier": 89, "error": 1}]}


{"reactant": "C[SiH]1NCC1(C)C", "reactions_kcal_mol": [{"product": "C=C(C)C.C[SiH]=N", "reaction_energy": 38, "barrier": 53, "error": 1, "type": "retro-[2+2] cycloaddition"}, {"product": "C=C(C)CN[SiH2]C", "reaction_energy": 6, "barrier": 64, "error": 2}, {"product": "C[SiH2]C(C)(C)C=N", "reaction_energy": 13, "barrier": 82, "error": 1}, {"product": "C/[SiH]=N\\CC(C)C", "reaction_energy": 24, "barrier": 101, "error": 1}]}


{"reactant": "B/C=C/CN.BN=C=O", "reactions_kcal_mol": [{"product": "B/N=C\\OB/C=C/CN", "reaction_energy": -37, "barrier": 16, "error": 1, "type": "addition"}, {"product": "B/C=C/CNC(=O)NB", "reaction_energy": -28, "barrier": 29, "error": 1, "type": "addition"}, {"product": "B=NC(=O)C(B)CCN", "reaction_energy": -8, "barrier": 30, "error": 1, "type": "addition"}]}


{"reactant": "C/N=C(/C)C(=N)CO", "reactions_kcal_mol": [{"product": "C=O.CNC(C)=C=N", "reaction_energy": 39, "barrier": 53, "error": 1, "type": "loss of formaldehyde"}, {"product": "C/N=C1/CC1(N)CO", "reaction_energy": 26, "barrier": 58, "error": 1}, {"product": "C=C(NC)C(=N)CO", "reaction_energy": 1, "barrier": 68, "error": 1, "type": "[1,3] hydrogen shift"}, {"product": "C=[NH+][C-](C)C(=N)CO", "reaction_energy": 22, "barrier": 68, "error": 1, "type": "[1,2] hydrogen shift"}, {"product": "C=NC(C)=C=N.CO", "reaction_energy": 40, "barrier": 86, "error": 1, "type": "loss of methanol"}]}


{"reactant": "CC(=C=N)C(C)(N)C(C)C", "reactions_kcal_mol": [{"product": "C/C(C#N)=C(/C)C(C)C.N", "reaction_energy": -14, "barrier": 38, "error": 1, "type": "loss of ammonia"}, {"product": "CC#CN.CC(=N)C(C)C", "reaction_energy": 27, "barrier": 46, "error": 1}, {"product": "CC#CNC(C)(N)C(C)C", "reaction_energy": 12, "barrier": 66, "error": 1, "type": "[1,3] shift of a group"}, {"product": "C.CC(=C=N)C(=N)C(C)C", "reaction_energy": 8, "barrier": 84, "error": 2, "type": "loss of methane"}]}